Calculated relative energies of isomers, kcal/mol (gas phase, no zero-point energy; best shapes found; from a machine-learned potential, ±0.3 kcal/mol)

isomer,energy
F/C=C/CBr,0.0
C=CC(F)Br,0.7
FC/C=C/Br,2.4
F[C@@H]1C[C@H]1Br,10.5